Lowest calculated barriers found (electronic energies, gas phase; relative to separate molecules; products apart, ions in contact; closed-shell steps only)

From C#CC(=C)OC#CC
  C=C=C=CC(C)=C=O   activation energy 25.3 ± 0.3 kcal/mol; reaction energy -35.6 ± 0.4 kcal/mol
  C#CC#C.CC=C=O   activation energy 44.0 ± 0.3 kcal/mol; reaction energy -1.9 ± 0.4 kcal/mol
  C#C[C@@]12C[C@]1(C)[C]O2   activation energy 61.9 ± 0.3 kcal/mol; reaction energy +35.2 ± 0.3 kcal/mol

* * *

From CC1=CC(C)(Cl)C1=N
  CC(=C=N)/C=C(\C)Cl   activation energy 39.1 ± 0.6 kcal/mol; reaction energy +6.0 ± 0.6 kcal/mol
  C=C1C=C(C)C1=N.Cl   activation energy 49.4 ± 0.6 kcal/mol; reaction energy +20.1 ± 0.6 kcal/mol
  C/C=C/C(C)(Cl)C#N   activation energy 87.5 ± 0.6 kcal/mol; reaction energy -13.6 ± 0.6 kcal/mol

* * *

From O=C1OCC1c1ccccc1
  C=Cc1ccccc1.O=C=O   activation energy 41.4 ± 0.5 kcal/mol; reaction energy -15.6 ± 0.4 kcal/mol
  C=O.O=C=Cc1ccccc1   activation energy 54.4 ± 0.5 kcal/mol; reaction energy +33.2 ± 0.4 kcal/mol
  O=C=C(CO)c1ccccc1   activation energy 81.3 ± 0.5 kcal/mol; reaction energy +13.9 ± 0.4 kcal/mol
  O=C1OCC=C2C=CC1C=C2   activation energy 89.7 ± 0.4 kcal/mol; reaction energy +56.2 ± 0.5 kcal/mol

* * *

From O=C(Br)C1CO1.ON1C=CC1
  ON1C=C[C@@H]1[C@](O)(Br)[C@H]1CO1   activation energy 38.4 ± 0.8 kcal/mol; reaction energy -16.5 ± 0.8 kcal/mol

* * *

From C/C(S)=C(\C)C(=O)F
  CC(=S)/C(C)=C(\O)F   activation energy 9.6 ± 0.6 kcal/mol; reaction energy +8.0 ± 0.6 kcal/mol

* * *

From C1=C2CC2=CS1.O=C1C=CC(=O)SO1
  O=C1OSC(=O)[C@H]2[C@@H]1[C@@H]1S[C@H]2C2=C1C2   activation energy 19.5 ± 1.0 kcal/mol; reaction energy -13.3 ± 1.0 kcal/mol
  O=C1C=C[C@@](O)([C@@H]2SC=C3C=C32)OS1   activation energy 48.2 ± 1.0 kcal/mol; reaction energy +17.6 ± 1.0 kcal/mol
  O=C1SOC2=C[C@@H]1[C@]13CC1=CS[C@@H]3O2   activation energy 48.9 ± 1.0 kcal/mol; reaction energy +35.9 ± 1.0 kcal/mol
  O=C1OSC2=C[C@@H]1[C@@H]1SC=C3C[C@]31O2   activation energy 55.1 ± 1.0 kcal/mol; reaction energy +40.7 ± 1.0 kcal/mol

* * *

From C/N=C(\C)[C@@H]1C[C@@H]1S
  C/N=C(\C)CCC=S   activation energy 57.8 ± 0.6 kcal/mol; reaction energy -8.0 ± 0.6 kcal/mol
  C/N=C(\C)C(C)C=S   activation energy 60.8 ± 0.6 kcal/mol; reaction energy -8.2 ± 0.6 kcal/mol

* * *

From O/C=C/O.[CH2-][S+](C)C
  C[S+](C)C.[O-]/C=C/O   activation energy -3.3 ± 0.6 kcal/mol; reaction energy -7.5 ± 0.6 kcal/mol
  C[S+](C)CC(O)[CH-]O   activation energy 31.2 ± 0.6 kcal/mol; reaction energy +27.4 ± 0.6 kcal/mol